Loss of propene, calculated (gas phase, electronic energies; products apart; closed-shell steps only)

reaction energy, barrier in kJ/mol
BCC(C)F → BF.C=CC: -68 ± 1, 51 ± 1
C=CCC(N)NC(=C)CON → C=C(CON)/N=C/N.C=CC: +51 ± 3, 225 ± 3
C=CCN[C@@H](O)[C@@H](Cl)Br → C=CC.N=C(O)C(Cl)Br: +20 ± 3, 240 ± 3
C/N=C(\F)CC(C)C → C=C(F)NC.C=CC: +145 ± 2, 263 ± 2
CCCC1C=C(O)NOC1=O → C=CC.OC1=CC=C(O)ON1: +191 ± 3, 283 ± 3
C#CCC(C)C[SiH3] → C=C=C[SiH3].C=CC: +85 ± 2, 284 ± 2
CCCOC1(C)CO1 → C=CC.CC1(O)CO1: +62 ± 1, 286 ± 1
C=C(C)C(C)(CP)OCC → C=CC.CCO/C(C)=C/P: +71 ± 3, 435 ± 3
C/C=C/C(=N)NO → C=CC.N#CNO: +117 ± 2, 440 ± 2